Computed reactant, transition state and product (gas phase, no zero-point energy; machine-learned potential, ±3 kJ/mol)

CC1NC(C)(C)C=C1F → C.Cc1cc(F)c(C)[nH]1 (loss of methane)

Reactant (Å):
C -1.5 2.2 0.6
C -0.4 1.2 0.8
N -0.8 -0.2 0.4
C 0.4 -0.8 -0.3
C 1.1 -1.9 0.5
C -0.2 -1.5 -1.6
C 1.3 0.4 -0.6
C 0.8 1.4 0.0
F 1.4 2.6 0.0
H -1.7 2.2 -0.5
H -2.4 1.9 1.1
H -1.2 3.2 0.9
H -0.2 1.2 1.9
H -1.0 -0.8 1.2
H 0.4 -2.7 0.8
H 1.5 -1.4 1.4
H 1.9 -2.3 -0.0
H -0.7 -0.7 -2.2
H 0.7 -1.9 -2.2
H -0.9 -2.3 -1.4
H 2.1 0.3 -1.3

Transition state (Å), 280 kJ/mol above it:
C -1.5 2.0 0.9
C -0.5 1.1 0.3
N -1.0 -0.0 -0.5
C 0.2 -0.6 -0.9
C 0.9 -1.1 1.3
C 0.2 -1.9 -1.6
C 1.1 0.5 -1.1
C 0.6 1.5 -0.4
F 1.2 2.7 -0.2
H -2.1 2.5 0.2
H -2.2 1.5 1.6
H -1.0 2.7 1.6
H 0.1 0.3 1.1
H -1.6 -0.7 -0.0
H 0.2 -1.5 2.0
H 1.7 -0.6 1.8
H 1.3 -2.0 0.7
H -0.2 -1.8 -2.6
H 1.2 -2.3 -1.7
H -0.4 -2.6 -1.1
H 2.1 0.4 -1.6

Product (Å), at -24 kJ/mol:
C -1.6 2.1 0.6
C -0.6 1.3 -0.1
N -0.9 0.1 -0.7
C 0.2 -0.4 -1.3
C 0.9 -1.3 2.2
C 0.2 -1.8 -2.0
C 1.2 0.5 -1.2
C 0.7 1.6 -0.4
F 1.4 2.7 -0.1
H -2.5 2.3 0.1
H -1.9 1.6 1.6
H -1.2 3.1 0.9
H 0.6 -0.4 1.6
H -1.8 -0.4 -0.6
H 0.1 -1.6 2.8
H 1.8 -1.1 2.8
H 1.1 -2.1 1.5
H -0.6 -1.8 -2.8
H 1.2 -2.0 -2.4
H -0.0 -2.6 -1.3
H 2.2 0.4 -1.6

Bond lengths, start to saddle to product (Å; atoms in order): C2-H13 1.10, 1.27, 2.76; C4-C5 1.53, 2.37, 3.68; C5-H13 3.59, 1.64, 1.09